Easiest reactions found, calculated (electronic energies, gas phase; reactants and products apart; closed-shell steps only; machine-learned potential, ±3 kJ/mol)

Start: C#CCOC(C)C/N=C/C

| product | barrier (kJ/mol) | reaction energy (kJ/mol) | kind |
|---|---|---|---|
| C/C=N/CC(C)=O.C=C=C | 203 | -9 |  |
| C#CCO.C=CC/N=C/C | 281 | 83 |  |
| C#CCOC(C)CNC=C | 289 | 20 | [1,3] hydrogen shift |
| C/C=N/CC1OC/C1=C\C | 380 | -56 |  |

Start: C=COC.C[C@H](OS(C)(=O)=O)[C@H]1CO1

| product | barrier (kJ/mol) | reaction energy (kJ/mol) | kind |
|---|---|---|---|
| C=S(=O)(OC(C)OC)OC(C)C1CO1 | 212 | 119 | addition |

Start: CCCC(C)=C=C=C(C)Br

| product | barrier (kJ/mol) | reaction energy (kJ/mol) | kind |
|---|---|---|---|
| C=C(C#CC(C)Br)CCC | 264 | -22 | [1,5] hydrogen shift |
| C=C(Br)C#CC(C)CCC | 276 | -12 | [1,5] hydrogen shift |
| CC(Br)=C=CC1(C)CCC1 | 419 | -3 |  |